Isomers, calculated energies in kJ/mol (electronic energies, gas phase; best shapes found; from a machine-learned potential)

O=C1CC=C1O  0
C=C=C(O)C=O  47 ± 1
C=CC(O)=C=O  49 ± 1

---

CC1=CC=CC1C(O)O  0
CC1C=CC=C1C(O)O  9 ± 2
CC1(C(O)O)C=CC=C1  11 ± 2
C[C@]12C=CC[C@H]1O[C@@H]2O  45 ± 2
C[C@]12CC=C[C@H]1O[C@H]2O  46 ± 2

---

CC(C)(C)C(N)=O  0
CC(C)(C)C(=N)O  44 ± 2
CC1(C)CC1(N)O  147 ± 2

---

CC#CC=P  0
CC1=CP=C1  42 ± 1
CC1=CC1=P  60 ± 1
C[C@H]1[C@H]2C#P12  134 ± 2
CC1=C2PC12  153 ± 1